Easiest reactions found, calculated (gas phase, electronic energies; products apart; from a machine-learned potential)

# C/N=C(/F)S[C@H]1C(=O)[C@@]1(C)O
1. C/N=C(/F)S/C=C(\O)C(C)=O; activation energy 23 ± 3 kJ/mol   reaction energy -157 ± 3 kJ/mol
2. C/N=C(/F)S.CC(=O)C=C=O; activation energy 130 ± 3 kJ/mol   reaction energy -86 ± 3 kJ/mol


# C#CC(=C)OP(C)O
1. C#CC(C)=O.CP=O; activation energy 126 ± 2 kJ/mol   reaction energy 108 ± 2 kJ/mol
2. C#CC(=C)O.CP=O; activation energy 183 ± 2 kJ/mol   reaction energy 147 ± 2 kJ/mol
3. C#CC(C)=O.C=PO; activation energy 215 ± 2 kJ/mol   reaction energy 128 ± 2 kJ/mol
4. C=C1OP(C)OC1=C; activation energy 245 ± 2 kJ/mol   reaction energy -107 ± 2 kJ/mol
5. C=C1CP(O)OC1=C; activation energy 293 ± 9 kJ/mol   reaction energy -145 ± 2 kJ/mol